Calculated relative energies of isomers, kcal/mol (gas phase, no zero-point energy; best shapes found; from a machine-learned potential, ±0.5 kcal/mol)

| isomer | energy |
|---|---|
| CC([O-])c1ccc(C(F)(F)F)cc1 | 0.0 |
| C[C-](O)c1ccc(C(F)(F)F)cc1 | 5.7 |
| CC(O)c1[c-]cc(C(F)(F)F)cc1 | 13.0 |
| [CH2-]C(O)c1ccc(C(F)(F)F)cc1 | 25.0 |

| isomer | energy |
|---|---|
| CC(=S)CCC=O | 0.0 |
| CC1(S)CC=CO1 | 1.6 |
| C=C(S)CCC=O | 5.3 |
| C/C=C\OC(C)=S | 5.7 |
| CC(=S)C/C=C\O | 6.6 |
| C=C(S)C/C=C\O | 13.3 |

| isomer | energy |
|---|---|
| C/C(F)=C\N=C\O | 0.0 |
| CC(F)/C=N\C=O | 1.3 |
| CC(F)(C=N)C=O | 3.2 |
| C[C@]1(F)C=N[C@@H]1O | 17.0 |

| isomer | energy |
|---|---|
| [BH3-][N+]#Cc1ccc(Cl)cc1 | 0.0 |
| Clc1ccc(C2=[NH+][BH2-]2)cc1 | 8.0 |
| BN=C=C1C=CC(Cl)=CC1 | 15.6 |
| [BH3-][N+]#CC1=CCC(Cl)=C=C1 | 76.1 |